Isomers, calculated energies in kcal/mol (electronic energies, gas phase; best shapes found; ±0.6 kcal/mol)

C/C(=C\C1CS1)CCl  0
C=C(/C=C/SC)CCl  3
C=C(CCl)C(C)C=S  5
CSC1C=C(CCl)C1  13
C=[S+][CH-]/C=C(/C)CCl  31

---

C/C=C\OC(=O)CCN  0
C=CCOC(=O)CCN  3
NCCC1(O)CC=CO1  8
CC1CO/C(=C/CN)O1  16
NCC=C1OCCCO1  22
C=CCOC1(O)CCN1  31
C=CCO/C(O)=C\CN  33

---

O=C1CC/C(=C/CCl)N1  0
C=C(/C=C\Cl)NC(C)=O  20
CC(=O)NC1=CC(Cl)C1  24
CC(=O)/N=C(C)\C=C/Cl  25
C=C([O-])/[NH+]=C(C)\C=C/Cl  56
CC1(O)CC(=C=CCl)N1  59
C[C@]12NC(=C[C@@H]1Cl)CO2  81

---

C=CNC(=O)CCC  0
C/C=N/C(=O)CCC  5
C=CN/C(O)=C/CC  25
C/C=[NH+]/C([O-])=C/CC  35

---

C=CCOc1ccc(C)o1  0
CC#CCC1(O)CC=CO1  10
C=CCOC(=O)CC#CC  11

---

[CH2+]C(C)=C(C)C  0
C[CH+]/C=C/CC  1
[CH2+]/C(C)=C/CC  8